Isomers by computed energy, kJ/mol (gas phase, no zero-point energy; best shapes found)

| isomer | energy |
|---|---|
| O=C1CCNC1(F)F | 0 |
| OC1=CCNC1(F)F | 24 ± 2 |
| C=NC(F)(F)C(=C)O | 101 ± 2 |
| [O-]C1=CC[NH2+]C1(F)F | 186 ± 2 |
| OC12CCN1C2(F)F | 187 ± 2 |

---

| isomer | energy |
|---|---|
| CC1C=C/C(=N/CS)O[SiH2]1 | 0 |
| CC1CC=C(/N=C/S)O[SiH2]1 | 7 ± 3 |
| C=C[SiH2]OC(C=C)/N=C/S | 123 ± 3 |
| CC([SiH3])/C=C\C(=O)/N=C/S | 149 ± 3 |
| CC1CC/C(=N/C=[SH+])O[SiH-]1 | 176 ± 9 |